Computed reactant, transition state and product (gas phase, electronic energies; ±0.02 eV)

CCC(CC)=C(N)N → CCC(CC)C(=N)N ([1,3] hydrogen shift)

Start (Å)
C 0.65 0.53 2.39
C -0.46 0.46 1.34
C 0.03 -0.04 0.00
C 0.58 1.00 -0.93
C -0.50 1.65 -1.80
C -0.04 -1.34 -0.33
N 0.48 -1.89 -1.52
N -0.63 -2.35 0.45
H 1.06 -0.46 2.59
H 0.30 0.95 3.32
H 1.48 1.15 2.03
H -1.28 -0.14 1.72
H -0.88 1.46 1.20
H 1.37 0.60 -1.57
H 1.07 1.78 -0.34
H -0.96 0.91 -2.45
H -0.08 2.44 -2.43
H -1.28 2.08 -1.18
H 0.73 -1.19 -2.20
H -0.18 -2.54 -1.93
H -0.82 -2.06 1.39
H -0.05 -3.18 0.46

Saddle point (Å), 2.52 eV above the start
C 1.05 0.55 1.92
C -0.36 0.33 1.34
C -0.38 -0.16 -0.11
C 0.05 0.88 -1.12
C -1.09 1.82 -1.50
C 0.10 -1.51 -0.26
N 1.32 -1.92 -0.68
N -0.90 -2.32 0.04
H 1.59 -0.40 1.96
H 1.01 0.95 2.93
H 1.63 1.24 1.31
H -0.89 -0.37 1.99
H -0.92 1.27 1.40
H 0.40 0.38 -2.03
H 0.90 1.48 -0.76
H -1.90 1.26 -1.96
H -0.76 2.59 -2.20
H -1.49 2.32 -0.62
H 2.01 -1.22 -0.87
H 1.45 -2.82 -1.09
H -1.52 -1.22 0.08
H -0.71 -3.25 0.43

Product (Å), -0.32 eV from the start
C 0.69 0.54 1.88
C -0.65 0.23 1.25
C -0.58 -0.30 -0.19
C 0.07 0.67 -1.18
C -0.69 1.99 -1.28
C 0.04 -1.68 -0.19
N 1.40 -1.76 -0.46
N -0.69 -2.67 0.15
H 1.34 -0.34 1.88
H 0.56 0.86 2.92
H 1.22 1.34 1.36
H -1.18 -0.52 1.84
H -1.28 1.13 1.26
H 0.11 0.20 -2.16
H 1.10 0.89 -0.88
H -1.74 1.82 -1.50
H -0.28 2.61 -2.08
H -0.63 2.56 -0.35
H 1.80 -1.02 -1.02
H 1.76 -2.67 -0.67
H -1.61 -0.47 -0.52
H -0.16 -3.54 0.16

Bond lengths, start to saddle to product (Å; atoms in order): N8-H21 1.01, 1.26, 2.48; C3-H21 2.59, 1.57, 1.09